Isomers, calculated energies in kJ/mol (electronic energies, gas phase; best shapes found; machine-learned potential, ±3 kJ/mol)

isomer,energy
CC(=S)CC[C@H](CCl)[C@H](O)Cl,0
C[C@]1(C[C@H](CCl)[C@H](O)Cl)CS1,8
C/C(=C/S)C[C@H](CCl)[C@H](O)Cl,13
C/C(=C\[C@H](CCl)[C@H](O)Cl)CS,22
C=C(CS)C[C@H](CCl)[C@H](O)Cl,23
C/C(=C/[C@H](CCl)[C@H](O)Cl)CS,26